Calculated reactions, lowest barriers found (electronic energies, gas phase; reactants and products apart; ±0.8 kcal/mol)

From COC(=O)CC(=O)OC(C)=O.[SiH4]

| product | reaction energy (kcal/mol) | barrier (kcal/mol) | kind |
|---|---|---|---|
| COC(=O)CC(O[SiH3])OC(C)=O | -40.4 | 39.2 | addition |
| CC=O.COC(=O)CC(=O)O[SiH3] | -24.9 | 39.7 |  |
| COC(CC(=O)OC(C)=O)O[SiH3] | -25.4 | 40.9 | addition |
| CO[C@@H]1CC(=O)O[C@@](C)(O[SiH3])O1 | -27.6 | 40.9 |  |
| CC(=O)O[SiH3].COC(=O)CC=O | -25.9 | 41.4 |  |